Computed reactions, easiest found (gas phase, electronic energies; reactants and products apart; closed-shell steps only)

reaction, reaction energy, barrier (kJ/mol)
N[C@H]1C[C@@H]1/C=C\c1ccc(Cl)cc1 >> CC(C=N)/C=C\c1ccc(Cl)cc1  -48 ± 4  260 ± 4
O=C=C1[SiH2]CCS1 >> C1#CSCC[SiH2]O1  122 ± 2  203 ± 2
O=C=C1[SiH2]CCS1 >> C=C[SiH2]C(=S)C=O  104 ± 2  346 ± 2
CCC1=C(C)CC=C=N1 >> C#C/N=C(/CC)C(=C)C  -8 ± 3  134 ± 3
CCC1=C(C)CC=C=N1 >> CCC1=N[C]C=CC1C  36 ± 3  210 ± 3
CCC1=C(C)CC=C=N1 >> CCC1=NC2=CCC21C  116 ± 3  232 ± 3
CCC1=C(C)CC=C=N1 >> CCC1=NC#CCC1C  95 ± 3  252 ± 3
CCC1=C(C)CC=C=N1 >> CCC1=NC=C2CC21C  2 ± 3  274 ± 3
CCC1CC1(Cl)Cl >> CCC(C)=C(Cl)Cl  -42 ± 2  280 ± 9
CCC1CC1(Cl)Cl >> CCC1C=C1Cl.Cl  172 ± 2  309 ± 2
CCC1CC1(Cl)Cl >> CC[C@]1(Cl)C[C@H]1Cl  -6 ± 2  420 ± 2
CC(C)C(C)(C=N)OCN >> CC(C)[C@]1(C)OCN[C@H]1N  -49 ± 3  191 ± 3
CC(C)C(C)(C=N)OCN >> C=N.CC(C)C(C)(O)C=N  58 ± 3  241 ± 3
CC(C)C(C)(C=N)OCN >> CC(=C=N)C(C)C.NCO  89 ± 3  335 ± 3
NNC(N)=O.OCSC(O)F >> NNC(N)=O.O=CF.OCS  29 ± 3  103 ± 3
NNC(N)=O.OCSC(O)F >> NN[C@](N)(O)OCS[C@H](O)F  49 ± 3  143 ± 3
NNC(N)=O.OCSC(O)F >> NC(=O)OCSC(O)F.NN  18 ± 3  144 ± 3